Loss of methanethiol, calculated (gas phase, electronic energies; products apart; closed-shell steps only; machine-learned potential, ±0.03 eV)

(reaction energy; eV)
C=C(Cl)CC(N)CSC>>C=C(N)CC(=C)Cl.CS  0.86
CSCC(C)(O)SC>>CCC(=O)SC.CS  0.13
C=CC(NSC)C(C)=O>>C=CC(=N)C(C)=O.CS  0.26
CSCC(C)(O)SC>>CS.CSCC(C)=O  0.47
CSC(NN(C)C)C(=O)O>>CN(C)/N=C/C(=O)O.CS  0.47
C=C=C(C#CC)SC>>C=C=C=C=C=C.CS  1.61
CCOC(C)(O)CS>>CCOC(C)=O.CS  0.03
CSC1NCC(=C=O)S1>>CS.O=C=C1CN=CS1  0.58
CSC(N)C(=O)O>>CS.[NH2+]=CC(=O)[O-]  1.78
CSC(NC#N)C(=O)O>>CS.N#C/N=C/C(=O)O  1.03
CSC(Nc1cccs1)C(=O)O>>CS.O=C(O)/C=N/c1cccs1  0.75
COC(S)C(=N)Cl>>CS.N=C(Cl)C=O  0.24